Calculated relative energies of isomers, kcal/mol (gas phase, electronic energies; best shapes found; ±0.6 kcal/mol)

| isomer | energy |
|---|---|
| C=C/C(=C/C)C(CCl)OC | 0.0 |
| C/C=C(CC)\C(=C\Cl)OC | 0.3 |
| CO/C(CCl)=C1/[C@@H](C)[C@H]1C | 12.6 |

| isomer | energy |
|---|---|
| O=C1C[C@@H](S)C[C@@]12CC=CS2 | 0.0 |
| O=CCC(S)Cc1cccs1 | 0.8 |
| O[C@@H]1C[C@H](S)C=C2SC=C[C@@H]21 | 8.2 |
| O=CC[C@@H]1C[C@H]2SC=C[C@@H]2S1 | 12.5 |

| isomer | energy |
|---|---|
| CC1=CC(F)=NC1(C)C | 0.0 |
| Cc1cc(F)n(C)c1C | 4.6 |
| CC1=NC(F)=CC1(C)C | 7.6 |
| C=C(C)/C(C)=C\C(=N)F | 19.1 |
| C[C@@H]1C=C(F)N2C[C@@]12C | 31.2 |

| isomer | energy |
|---|---|
| C[SiH2]CCC(C)(C)C(C)Cl | 0.0 |
| CC[C@@](C)(C[SiH2]C)[C@H](C)Cl | 2.7 |
| CCC(C)(C)C(C)(Cl)[SiH2]C | 5.4 |

| isomer | energy |
|---|---|
| CN1C=CC(=N)CN=C1 | 0.0 |
| CN1[C]C=C(N)CN=C1 | 35.7 |
| CN1C=NCC2(N)C=C12 | 50.1 |

| isomer | energy |
|---|---|
| Cc1ccc(C(C)CC=O)cc1 | 0.0 |
| Cc1ccc([C@@]2(C)C[C@H]2O)cc1 | 16.6 |
| CC1=C[C@@H]2C(=C(C)C[C@@H]2O)C=C1 | 17.8 |

| isomer | energy |
|---|---|
| C=C(C)C(=O)CCCS | 0.0 |
| CC1(C)SC[C@@H]2C[C@@]21O | 1.7 |
| C=C(C)C(=O)C(C)CS | 1.9 |
| C[C@H]1CSC[C@@H]2C[C@@]21O | 6.7 |
| CC(C)=C(O)C/C=C\S | 11.3 |
| C=C(C)[C@@]1(O)C[C@H]1CS | 22.1 |

| isomer | energy |
|---|---|
| C/C(OC(F)=S)=C(/C=N)CO | 0.0 |
| C[C@@]12N=C[C@]1(CO)S[C@@H](F)O2 | 0.2 |
| C/C(OC(F)=S)=C(\C=N)CO | 0.9 |
| CC1(OC(F)=S)NC=C1CO | 17.8 |
| C[C@@]12N=C[C@]1(CO)[C@](F)(S)O2 | 17.9 |
| C[C@@]1(OC(F)=S)NC[C@@]12CO2 | 20.2 |
| C[C@@]1(OC(F)=S)N2C[C@]21CO | 34.6 |

| isomer | energy |
|---|---|
| CC1=CC(CC=O)CC(C)(C)C1 | 0.0 |
| CC#CC(CC=O)CC(C)(C)C | 34.2 |
| CC#CC(/C=C/O)CC(C)(C)C | 43.6 |

| isomer | energy |
|---|---|
| BC1=CCC(Cl)=C1C | 0.0 |
| CC1=C2B[C@@H]2C[C@H]1Cl | 37.9 |
| C[C@@]12BC1=CC[C@H]2Cl | 43.3 |